[3,3] sigmatropic shift, calculated (gas phase, electronic energies; closed-shell steps only; from a machine-learned potential)

(barrier, reaction energy; kJ/mol)
- C#CC(N)(OC)ON=C=C → C=C(C=C=C(N)OC)N=O: 121 ± 3, -45 ± 3
- C=CN1CN=C(C)C1 → C=NC1(C)CC=NC1: 251 ± 2, 5 ± 2
- C=NC(O)C=C=O → C#COC/N=C/O: 192 ± 2, 115 ± 2
- C=C1NCC(=C)C(=O)S1 → O=C=C1CCC(=S)NC1: 171 ± 3, -31 ± 3
- C#COCC#CC → C=C=C(C)C=C=O: 83 ± 1, -186 ± 1
- C=C=C1OC1(OC)C(C)=S → C=C1SC(C)=C(OC)C1=O: 109 ± 9, -296 ± 3
- C=CC(C)C(C)=C=CPC → CC#CC(C/C=C\C)PC: 166 ± 3, 5 ± 3
- CCC1C=NCNC1=S → C=N[C@H]1SC(=N)[C@H]1CC: 268 ± 3, 90 ± 3
- C=CC1CN=NC1=O → C=NN1CC=CC1=O: 272 ± 9, -53 ± 2
- C#CC(=C=C)NC(=C)O → C#CC#CCCC(=N)O: 122 ± 3, -94 ± 3
- O=C(Cl)OC1(NO)C=C1 → O=C(Cl)OC1C=C1NO: 73 ± 3, -12 ± 3
- C=CN(C)N(C)C#CC → CN=C=C(C)C/C=N/C: 88 ± 3, -171 ± 3